Lowest calculated barriers found (electronic energies, gas phase; relative to separate molecules; products apart, ions in contact; closed-shell steps only)

Start: C=CC(=C)C.C[Si](C)(Cl)CC(=O)O
* CC/C(C)=C\C[Si](C)(Cl)CC(=O)O, barrier 79 ± 1 kcal/mol; energy change -20 ± 1 kcal/mol
* C=C[C@H](C)CC[Si@@](C)(Cl)CC(=O)O, barrier 89 ± 1 kcal/mol; energy change -15 ± 1 kcal/mol

Start: C1=NOPC1.S/C(=C\Cl)[C-]1C2O[S+]12
* SC1=C2SO[C@H]2N2OPC[C@H]2[C@H]1Cl, barrier 24 ± 1 kcal/mol; energy change -25 ± 1 kcal/mol
* [S-]/C(=C1\C2O[S+]12)[C@H](Cl)[C@H]1CPON1, barrier 25 ± 1 kcal/mol; energy change -17 ± 1 kcal/mol
* C1=NO[P-]C1.S/C(CCl)=C1/C2O[S+]12, barrier 26 ± 2 kcal/mol; energy change 23 ± 2 kcal/mol
* S/C(=C1/COS1)C(Cl)P1CC=NO1, barrier 32 ± 1 kcal/mol; energy change -29 ± 1 kcal/mol

Start: N=C[Si@H]1CCC[C@H](O)[C@]1(F)Br
* [CH]N[Si@H]1CCC[C@H](O)[C@]1(F)Br, barrier 35 ± 1 kcal/mol; energy change 26 ± 1 kcal/mol
* N=C[C@]1(F)[C@@H](O)CCC[Si@H]1Br, barrier 46 ± 1 kcal/mol; energy change -34 ± 1 kcal/mol
* O[C@H]1CCC[Si@@]2(CN2)[C@@]1(F)Br, barrier 60 ± 1 kcal/mol; energy change 2 ± 1 kcal/mol
* Br.N=C[Si@H]1CCCC(=O)[C@H]1F, barrier 64 ± 1 kcal/mol; energy change 12 ± 1 kcal/mol
* N=C[Si@H]1CCC=C[C@]1(F)Br.O, barrier 77 ± 1 kcal/mol; energy change 17 ± 1 kcal/mol

Start: CO[C@](C)(N)[C@H]1NC[C@@H]1S
* CO[C@](C)(N)[C@H]1N[C@@H]2S[C@H]12.[H][H], barrier 68 ± 1 kcal/mol; energy change 34 ± 1 kcal/mol
* COC(C)(N)CNCC=S, barrier 72 ± 1 kcal/mol; energy change 1 ± 1 kcal/mol
* CN[C@@H](C=S)[C@@](C)(N)OC, barrier 72 ± 1 kcal/mol; energy change 0 ± 1 kcal/mol
* CO[C@H]1NC[C@H](S)[C@@]1(C)N, barrier 78 ± 1 kcal/mol; energy change -18 ± 1 kcal/mol

Start: CCO.C[Si](C)(Cl)COC(F)(F)F
* CCOC(F)(F)F.C[Si](C)(Cl)CO, barrier 97 ± 1 kcal/mol; energy change 0 ± 1 kcal/mol

Start: C=C/C=C\OC.C[Si](C)(Cl)CN
* CO/C=C\C(C)NC[Si](C)(C)Cl, barrier 58 ± 1 kcal/mol; energy change -16 ± 1 kcal/mol

Start: N=C(O)CP1CO1
* NC(=O)CP1CO1, barrier 35 ± 1 kcal/mol; energy change -13 ± 1 kcal/mol
* [CH2-]/[O+]=P\CC(=N)O, barrier 44 ± 2 kcal/mol; energy change 33 ± 2 kcal/mol
* N=C(O)/C=P/CO, barrier 53 ± 1 kcal/mol; energy change 10 ± 1 kcal/mol
* N=C(O)CPC=O, barrier 62 ± 2 kcal/mol; energy change -2 ± 1 kcal/mol
* N#CCP1CO1.O, barrier 63 ± 1 kcal/mol; energy change 10 ± 1 kcal/mol
* N/C(O)=C\P1CO1, barrier 83 ± 1 kcal/mol; energy change 7 ± 1 kcal/mol
* CP1CO1.N=C=O, barrier 83 ± 1 kcal/mol; energy change 5 ± 1 kcal/mol

Start: C=C(CN)C(=O)CN
* C=C1CNC1(O)CN, barrier 56 ± 1 kcal/mol; energy change 16 ± 1 kcal/mol
* C=N.CC(=C=O)CN, barrier 64 ± 1 kcal/mol; energy change 29 ± 1 kcal/mol

Start: C#[N+][O-].C[Si](C)(Cl)CC(N)=O
* C=C(N)O/C=N\O[Si](C)(C)Cl, barrier 25 ± 1 kcal/mol; energy change -20 ± 1 kcal/mol
* C[Si](C)(Cl)CC(=O)O/N=C\N, barrier 30 ± 1 kcal/mol; energy change -32 ± 1 kcal/mol

Start: C#[N+][O-].C[Si](C)(Cl)CCCO
* C[Si](C)(Cl)CCCO/C=N\O, barrier 25 ± 1 kcal/mol; energy change -28 ± 1 kcal/mol
* C[Si](C)(CCCO)O/N=C\Cl, barrier 34 ± 1 kcal/mol; energy change -22 ± 1 kcal/mol

Start: C#CC[Si](C)(C)Cl.Oc1ccccc1
* C=C(C[Si](C)(C)Cl)C1C=CC=CC1=O, barrier 35 ± 1 kcal/mol; energy change -16 ± 1 kcal/mol
* C#CC[Si](C)(Cl)CC1(O)C=CCC=C1, barrier 75 ± 1 kcal/mol; energy change 15 ± 1 kcal/mol
* C#CC[Si@](C)(Cl)C[C@@H]1C=CCC=C1O, barrier 81 ± 1 kcal/mol; energy change 14 ± 1 kcal/mol

Start: C[Si](C)(Cl)CC1CCC1.O=CO
* C[C@H](O)O[Si@](C)(Cl)CC1CCC1, barrier 58 ± 1 kcal/mol; energy change -26 ± 1 kcal/mol
* C[Si](C)(O)Cl.O=CCC1CCC1, barrier 79 ± 1 kcal/mol; energy change -16 ± 1 kcal/mol